Calculated reaction path (electronic energies, gas phase; machine-learned potential, ±0.6 kcal/mol)

CNC1(N)CCC1=O → C=C(N)NC.C=C=O (retro-[2+2] cycloaddition)

18
reactant, positions in Å
C 0.6 -2.2 -0.1
N 0.9 -0.8 -0.6
C -0.1 0.1 -0.3
N -1.3 -0.1 -1.0
C 0.3 1.6 -0.4
C -0.3 2.0 0.9
C -0.4 0.5 1.2
O -0.6 -0.1 2.2
H -0.2 -2.6 -0.8
H 0.3 -2.3 0.9
H 1.5 -2.8 -0.3
H 1.8 -0.5 -0.1
H -1.8 -0.9 -0.6
H -1.2 -0.2 -2.0
H 1.4 1.7 -0.4
H -0.0 2.1 -1.3
H -1.3 2.4 0.8
H 0.2 2.6 1.6

18
transition state, 51.1 kcal/mol above the reactant
C 0.2 -2.2 0.0
N 0.9 -1.0 -0.5
C 0.1 0.2 -0.5
N -1.1 0.1 -1.2
C 0.8 1.4 -0.6
C -0.7 1.9 1.1
C 0.0 0.8 1.1
O 0.8 0.2 1.9
H -0.6 -2.5 -0.7
H -0.3 -2.0 1.0
H 0.9 -3.0 0.1
H 1.7 -0.9 0.0
H -1.7 -0.5 -0.8
H -1.0 -0.2 -2.2
H 1.9 1.5 -0.3
H 0.4 2.2 -1.2
H -1.4 2.1 0.3
H -0.9 2.4 2.1

18
product, +14.3 kcal/mol relative to the reactant
C -0.2 -1.9 0.3
N 0.7 -1.2 -0.5
C 0.3 -0.0 -1.2
N -1.0 -0.2 -1.8
C 1.0 1.1 -1.2
C -0.8 1.7 1.9
C 0.4 1.1 2.0
O 1.4 0.6 2.1
H -1.0 -2.3 -0.3
H -0.7 -1.3 1.1
H 0.3 -2.7 0.8
H 1.6 -1.0 -0.0
H -1.0 -1.0 -2.3
H -1.2 0.6 -2.4
H 1.9 1.2 -0.6
H 0.7 1.9 -1.8
H -1.2 1.8 0.9
H -1.3 2.0 2.7

Bond lengths, start to saddle to product (Å; atoms in order): C3–C7 1.56, 1.72, 3.36; C5–C6 1.55, 2.41, 3.60


CC=C=C1CC[SiH2]1 → C=CC#CCC[SiH3]

17
reactant, positions in Å
C -1.8 0.9 -2.5
C -1.2 1.5 -1.2
C -0.5 0.8 -0.4
C 0.3 0.2 0.4
C -0.1 -0.7 1.7
C 1.2 -1.6 1.8
Si 2.0 -0.4 0.6
H -1.5 -0.2 -2.5
H -1.5 1.4 -3.4
H -2.9 0.9 -2.4
H -1.4 2.5 -1.1
H -0.2 -0.0 2.6
H -1.0 -1.2 1.6
H 1.6 -1.7 2.8
H 1.0 -2.5 1.4
H 2.7 -1.0 -0.6
H 3.0 0.6 1.2

17
transition state, 54.8 kcal/mol above the reactant
C -0.8 0.6 -2.1
C -1.2 1.6 -1.3
C -1.2 1.3 0.0
C -0.6 0.6 0.9
C -0.3 -0.3 2.0
C 0.5 -1.5 1.3
Si 1.3 -0.5 -0.1
H 0.3 0.2 -1.5
H -0.6 0.8 -3.1
H -1.3 -0.4 -2.0
H -1.1 2.7 -1.6
H 0.4 0.2 2.7
H -1.2 -0.6 2.5
H 1.1 -2.0 1.9
H -0.3 -2.1 0.8
H 2.0 -1.4 -1.1
H 2.4 0.4 0.4

17
product, +6.3 kcal/mol relative to the reactant
C -2.1 1.2 -2.5
C -1.7 1.8 -1.4
C -1.1 1.1 -0.3
C -0.7 0.5 0.7
C -0.1 -0.2 1.8
C 0.7 -1.5 1.3
Si 2.1 -1.1 0.1
H 1.7 -0.6 -1.2
H -2.5 1.8 -3.3
H -2.0 0.2 -2.7
H -1.8 2.9 -1.2
H 0.6 0.4 2.3
H -0.8 -0.5 2.5
H 1.1 -2.0 2.2
H 0.1 -2.2 0.8
H 3.0 -2.3 -0.1
H 3.0 -0.0 0.8

Bond lengths, start to saddle to product (Å; atoms in order): C1–H8 1.09, 1.32, 4.36; C4–Si7 1.86, 2.40, 3.27; Si7–H8 4.76, 1.85, 1.47


CCC(=O)/C(C)=C\F → CC1(CF)CCC1=O

17
reactant, positions in Å
C -0.2 2.2 -0.5
C 0.8 1.1 -0.9
C 0.2 -0.2 -0.9
O -0.2 -0.8 -1.9
C 0.0 -1.0 0.4
C -0.7 -2.3 0.3
C 0.4 -0.6 1.6
F 1.1 0.6 1.8
H -0.5 2.0 0.6
H -1.1 2.2 -1.1
H 0.2 3.2 -0.5
H 1.1 1.3 -2.0
H 1.7 1.2 -0.3
H -1.7 -2.2 -0.1
H -0.2 -3.0 -0.4
H -0.8 -2.8 1.3
H 0.3 -1.2 2.5

17
transition state, 67.8 kcal/mol above the reactant
C 0.1 2.1 -0.3
C 0.7 1.1 -1.2
C 0.5 -0.4 -1.0
O 0.8 -1.1 -1.9
C -0.0 -0.9 0.3
C -0.7 -2.2 0.3
C -0.1 0.0 1.4
F 1.1 0.5 1.8
H -0.7 0.9 1.0
H -0.9 2.6 -0.6
H 0.7 2.7 0.4
H 0.4 1.3 -2.2
H 1.8 1.2 -1.2
H -1.8 -2.1 0.3
H -0.5 -2.8 -0.6
H -0.5 -2.8 1.2
H -0.6 -0.4 2.2

17
product, +4.4 kcal/mol relative to the reactant
C -0.7 1.0 -0.3
C 0.5 1.4 -1.2
C 1.0 -0.1 -1.0
O 1.7 -0.8 -1.6
C -0.1 -0.3 0.1
C -0.9 -1.6 0.1
C 0.6 -0.1 1.5
F 1.4 -1.2 1.8
H 1.2 0.8 1.5
H -1.6 0.9 -0.9
H -0.9 1.8 0.5
H 0.4 1.6 -2.3
H 1.2 2.1 -0.8
H -1.7 -1.5 0.8
H -1.3 -1.7 -0.9
H -0.3 -2.4 0.3
H -0.2 -0.0 2.3

Bond lengths, start to saddle to product (Å; atoms in order): C1–H9 1.09, 1.93, 2.66; C1–C5 3.29, 3.12, 1.56; C7–H9 2.96, 1.13, 1.09